Easiest reactions found, calculated (electronic energies, gas phase; reactants and products apart)

C/C=C/SCF.O=CC(O)CF
1. C=C[C@H](SCF)[C@@H](O)[C@@H](O)CF; barrier 158 ± 4 kJ/mol   reaction energy -55 ± 4 kJ/mol
2. CC[C@H](O[C@H](C=O)CF)SCF; barrier 204 ± 4 kJ/mol   reaction energy -58 ± 4 kJ/mol
3. C[C@H](CSCF)O[C@H](C=O)CF; barrier 223 ± 4 kJ/mol   reaction energy -51 ± 4 kJ/mol
4. C[C@H]1CS[C@@H](F)[C@H]([C@H](O)CF)O1; barrier 334 ± 4 kJ/mol   reaction energy -123 ± 4 kJ/mol

B1NO1.C=C=CC(C)=S
1. CC(=S)/C=C1/C[NH+]1B[O-]; barrier 60 ± 3 kJ/mol   reaction energy -213 ± 3 kJ/mol
2. C=C/C=C(\C)SB1NO1; barrier 131 ± 3 kJ/mol   reaction energy -224 ± 3 kJ/mol
3. C=C(/C=C(\C)S)B1NO1; barrier 148 ± 3 kJ/mol   reaction energy -174 ± 3 kJ/mol

CCC(=S)CC(C)C(C)C
1. C=C(CC(S)CC)C(C)C; barrier 225 ± 3 kJ/mol   reaction energy +22 ± 3 kJ/mol
2. C/C=C(/S)CC(C)C(C)C; barrier 246 ± 3 kJ/mol   reaction energy +13 ± 3 kJ/mol
3. C/C=C(\S)CC(C)C(C)C; barrier 272 ± 3 kJ/mol   reaction energy +11 ± 3 kJ/mol
4. C=C.CC(C)C(C)CC=S; barrier 300 ± 9 kJ/mol   reaction energy +128 ± 3 kJ/mol
5. C/C=C/C(=S)CC.CCC; barrier 371 ± 3 kJ/mol   reaction energy +78 ± 3 kJ/mol
6. C.CCC(=S)/C=C/C(C)C; barrier 392 ± 9 kJ/mol   reaction energy +64 ± 3 kJ/mol
7. C/C=C\C(=S)CC.CCC; barrier 416 ± 3 kJ/mol   reaction energy +93 ± 3 kJ/mol

C=C=C=CC=O.N=CC1(O)CC1
1. C=C=C1C=COC(C2(O)CC2)N1; barrier 72 ± 4 kJ/mol   reaction energy -127 ± 4 kJ/mol
2. C=C=C=CC(O)OC1(C=N)CC1; barrier 161 ± 4 kJ/mol   reaction energy -19 ± 4 kJ/mol
3. N=CC1(OCC#CCC=O)CC1; barrier 207 ± 4 kJ/mol   reaction energy -60 ± 4 kJ/mol